Calculated reactions, lowest barriers found (electronic energies, gas phase; reactants and products apart; from a machine-learned potential)

Reactant: C=C(O)/C(=C\C)C(C)(N)F
Product: C=C/C(=C(\C)O)C(C)(N)F
Barrier: 1.66 ± 0.03 eV
Reaction energy: -0.24 ± 0.03 eV

Reactant: C=C(O)/C(=C\C)C(C)(N)F
Product: C=C(O)/C(=C\C)C(C)=N.F
Barrier: 1.70 ± 0.03 eV
Reaction energy: +0.62 ± 0.03 eV

Reactant: C=C(O)/C(=C\C)C(C)(N)F
Product: C/C=C(\C(C)=O)C(C)(N)F
Barrier: 2.62 ± 0.03 eV
Reaction energy: -0.36 ± 0.03 eV

Reactant: C=C(O)/C(=C\C)C(C)(N)F
Product: C=C=C(C=C)C(C)(N)F.O
Barrier: 3.06 ± 0.03 eV
Reaction energy: +1.23 ± 0.03 eV

Reactant: C=C(O)/C(=C\C)C(C)(N)F
Product: C=C1O[C@@]1(CC)[C@](C)(N)F
Barrier: 3.17 ± 0.03 eV
Reaction energy: +0.75 ± 0.03 eV

Reactant: C=C(O)/C(=C\C)C(C)(N)F
Product: C=C/C(C(=C)O)=C(\C)F.N
Barrier: 3.67 ± 0.03 eV
Reaction energy: +0.97 ± 0.03 eV

Reactant: CC1(C(=O)Br)CC1=O
Product: C/C(C=C=O)=C(/O)Br
Barrier: 1.20 ± 0.02 eV
Reaction energy: -0.18 ± 0.02 eV

Reactant: C/C=C(/C(C)=O)C(C)C=N
Product: C/C=C1\[C@@H](C)C=N[C@@]1(C)O
Barrier: 1.99 ± 0.03 eV
Reaction energy: -0.18 ± 0.03 eV

Reactant: C/C=C(/C(C)=O)C(C)C=N
Product: C#N.C/C=C(/CC)C(C)=O
Barrier: 2.01 ± 0.03 eV
Reaction energy: +0.51 ± 0.03 eV

Reactant: C/C=C(/C(C)=O)C(C)C=N
Product: C.C=C/C(=C\C=N)C(C)=O
Barrier: 3.47 ± 0.09 eV
Reaction energy: +0.97 ± 0.03 eV

Reactant: C/C=C(/C(C)=O)C(C)C=N
Product: CC(=O)[C@@H]1[C@@H](C)C=N[C@@H]1C
Barrier: 3.68 ± 0.03 eV
Reaction energy: -0.62 ± 0.03 eV

Reactant: C/C=C(/C(C)=O)C(C)C=N
Product: C.C/C=C1/C(=O)N=CC1C
Barrier: 3.75 ± 0.03 eV
Reaction energy: -0.03 ± 0.03 eV

Reactant: C/C=C(/C(C)=O)C(C)C=N
Product: CC[C@@]1(C(C)=O)N=C[C@@H]1C
Barrier: 3.96 ± 0.03 eV
Reaction energy: +0.38 ± 0.03 eV

Reactant: CCC#COC(C)=S
Product: CCC#CSC(C)=O
Barrier: 1.63 ± 0.02 eV
Reaction energy: -1.03 ± 0.02 eV

Reactant: CCC#COC(C)=S
Product: C=C=S.CCC=C=O
Barrier: 1.96 ± 0.02 eV
Reaction energy: -0.04 ± 0.02 eV

Reactant: CCC#COC(C)=S
Product: C=C(S)OC#CCC
Barrier: 2.80 ± 0.02 eV
Reaction energy: +0.58 ± 0.02 eV

Reactant: O=C1CC=CC(F)(Br)C1
Product: Br.O=C1C=CC=C(F)C1
Barrier: 1.46 ± 0.03 eV
Reaction energy: +0.55 ± 0.03 eV

Reactant: O=C1CC=CC(F)(Br)C1
Product: Br.O=C1C=C(F)C=CC1
Barrier: 1.67 ± 0.03 eV
Reaction energy: +0.52 ± 0.03 eV

Reactant: O=C1CC=CC(F)(Br)C1
Product: F.O=C1C=C(Br)C=CC1
Barrier: 2.42 ± 0.03 eV
Reaction energy: +0.32 ± 0.03 eV

Reactant: O=C1CC=CC(F)(Br)C1
Product: OC1=CC=CC(F)(Br)C1
Barrier: 2.90 ± 0.03 eV
Reaction energy: +0.23 ± 0.03 eV

Reactant: O=C1CC=CC(F)(Br)C1
Product: OC1=CC(F)(Br)C=CC1
Barrier: 2.91 ± 0.03 eV
Reaction energy: +0.24 ± 0.03 eV

Reactant: O=C1CC=CC(F)(Br)C1
Product: F.O=C1CC=C=C(Br)C1
Barrier: 3.68 ± 0.03 eV
Reaction energy: +2.31 ± 0.03 eV

Reactant: O=C1CC=CC(F)(Br)C1
Product: CC(F)(Br)/C=C\C=C=O
Barrier: 3.88 ± 0.03 eV
Reaction energy: +0.89 ± 0.03 eV

Reactant: C[C@@]12CC(=O)C[C@@H]1CO2
Product: CC1=CC(=O)CC1CO
Barrier: 2.26 ± 0.02 eV
Reaction energy: -0.52 ± 0.02 eV

Reactant: C[C@@]12CC(=O)C[C@@H]1CO2
Product: C=O.CC1=CCC(=O)C1
Barrier: 2.64 ± 0.02 eV
Reaction energy: +0.55 ± 0.02 eV

Reactant: C[C@@]12CC(=O)C[C@@H]1CO2
Product: C=CCC(=O)CC(C)=O
Barrier: 2.68 ± 0.02 eV
Reaction energy: -0.07 ± 0.02 eV

Reactant: C[C@@]12CC(=O)C[C@@H]1CO2
Product: C=C1CC(=O)CC1CO
Barrier: 2.74 ± 0.02 eV
Reaction energy: -0.11 ± 0.02 eV

Reactant: C[C@@]12CC(=O)C[C@@H]1CO2
Product: C=C(O)CC1COC1=C
Barrier: 3.01 ± 0.02 eV
Reaction energy: +1.23 ± 0.02 eV

Reactant: C[C@@]12CC(=O)C[C@@H]1CO2
Product: C[C@@]12C=C(O)C[C@@H]1CO2
Barrier: 3.21 ± 0.02 eV
Reaction energy: +0.40 ± 0.02 eV

Reactant: C[C@@]12CC(=O)C[C@@H]1CO2
Product: C[C@@H]1CO[C@]1(C)C=C=O
Barrier: 3.73 ± 0.02 eV
Reaction energy: +0.94 ± 0.02 eV

Reactant: C[C@@]12CC(=O)C[C@@H]1CO2
Product: CC1(C)OCC1C=C=O
Barrier: 3.74 ± 0.02 eV
Reaction energy: +0.92 ± 0.02 eV

Reactant: C[C@@]12CC(=O)C[C@@H]1CO2
Product: CC1=C(CO)CC(=O)C1
Barrier: 4.29 ± 0.02 eV
Reaction energy: -0.32 ± 0.02 eV

Reactant: C=C/C(N)=C/SC
Product: CSC1CC=C1N
Barrier: 1.73 ± 0.02 eV
Reaction energy: +0.41 ± 0.02 eV

Reactant: C=C/C(N)=C/SC
Product: C.C=CC(=N)C=S
Barrier: 2.82 ± 0.02 eV
Reaction energy: +0.94 ± 0.02 eV

Reactant: C=C/C(N)=C/SC
Product: C/C=C(/N)C1CS1
Barrier: 3.40 ± 0.02 eV
Reaction energy: 0.00 ± 0.02 eV

Reactant: FN1CC1=S.OCC1=COC1
Product: FNCC(=S)OCC1=COC1
Barrier: 1.33 ± 0.03 eV
Reaction energy: -2.23 ± 0.03 eV